Calculated reaction path (gas phase, no zero-point energy; from a machine-learned potential, ±0.5 kcal/mol)

C[C@H](F)S[C@@H](C)O → CC(F)S.CC=O (loss of acetaldehyde)

16
reactant, positions in Å
C 1.1 0.6 2.2
C 0.7 0.2 0.8
O 1.8 -0.6 0.3
S -0.9 -0.7 0.8
C -1.6 -0.2 -0.8
C -0.7 -0.5 -2.0
F -1.9 1.1 -0.8
H 2.1 1.1 2.1
H 1.1 -0.2 2.8
H 0.4 1.4 2.5
H 0.6 1.1 0.1
H 1.5 -1.1 -0.5
H -2.5 -0.8 -0.8
H 0.2 0.1 -1.9
H -0.5 -1.6 -2.1
H -1.2 -0.2 -2.9

16
transition state, 45.4 kcal/mol above the reactant
C 1.0 1.2 2.6
C 0.9 0.5 1.3
O 1.9 -0.3 1.0
S -0.5 -1.4 0.2
C -1.3 -0.5 -1.2
C -0.8 -1.0 -2.5
F -1.0 0.9 -1.1
H 1.5 2.1 2.5
H 1.4 0.6 3.3
H -0.1 1.4 2.9
H 0.3 0.9 0.5
H 1.4 -0.9 0.3
H -2.4 -0.6 -1.1
H 0.3 -0.8 -2.6
H -1.0 -2.0 -2.7
H -1.3 -0.4 -3.3

16
product, +7.2 kcal/mol relative to the reactant
C 1.5 1.6 2.3
C 0.9 0.8 1.2
O 1.4 -0.2 0.8
S -1.5 -2.1 0.1
C -1.6 -0.9 -1.3
C -0.4 -0.9 -2.2
F -1.7 0.4 -0.8
H 1.7 2.7 2.0
H 2.4 1.2 2.7
H 0.7 1.7 3.1
H -0.0 1.2 0.8
H -0.2 -1.8 0.4
H -2.5 -1.2 -1.8
H 0.5 -0.7 -1.6
H -0.3 -1.9 -2.7
H -0.5 -0.2 -3.0

Bond lengths, start to saddle to product (Å; atoms in order): C2-S4 1.82, 2.70, 3.95; O3-H12 0.96, 1.04, 2.34; S4-H12 2.71, 2.01, 1.34